Loss of ammonia: 6 computed examples (electronic energies, gas phase; products apart; closed-shell steps only; from a machine-learned potential, ±2 kJ/mol)

(barrier, reaction energy; kJ/mol)
N#CC(=C=N)ON>>N.N#CC(=O)C#N  142  -195
C/C(Br)=C/C(N)O>>C/C(Br)=C/C=O.N  171  34
NC#CC(N)O>>N.NC#CC=O  172  27
CC(N)(CO)CCCN>>C=C(CO)CCCN.N  305  79
N[C@H]1C[SiH2]C[C@@H](F)C1>>FC1C=CC[SiH2]C1.N  307  73
NO/C=C(/[SiH3])OCO>>N.O=C=C([SiH3])OCO  316  -101